[R]c1ccc[nH]1 with dimethylborane (addition): computed barriers against R (gas phase, electronic energies; relative to separate molecules; lowest routes found; ±3 kJ/mol)

R = methyl: CBC.Cc1ccc[nH]1 → CB(C)C1(C)C=CCN1

| R | barrier relative to R = H (kJ/mol) | reaction energy (kJ/mol) |
|---|---|---|
| ethyl | -2 | -8 |
| methyl | 0 | -6 |
| H | 0 | -10 |
| oxiranyl | 2 | -7 |
| propynyl | 10 | 4 |
(R = H: 140 kJ/mol)